Isomers by computed energy, kJ/mol (gas phase, no zero-point energy; best shapes found; machine-learned potential, ±2 kJ/mol)

CC[Si](C)(C)Cl  0
CC(Cl)[SiH](C)C  172
CC[SiH](C)CCl  189

CC(F)C(=O)CC#N  0
C=C1OC(=N)CC1F  30
C=C(F)C(C)OC#N  115
C=C(OC#N)C(C)F  116
C=C1O[C]NC1(C)F  144

Cc1coc2c1OCB2  0
C/B=C1/OC=C(C)C1=O  85
C=C=COC1=COCB1  214

CCN(C)C(=O)NO  0
CCN(C)/C(O)=N/O  34
CCN(O)/C(O)=N/C  62
CC[NH+](C)/C([O-])=N/O  96